Easiest reactions found, calculated (gas phase, electronic energies; relative to separate molecules)

reaction, barrier, reaction energy (kJ/mol)
Br.CN(C)/C=C/c1ccc(F)cc1 -> CN(C)C(Br)/C=C1\C=CC(F)=CC1 | 89 ± 4 | +47 ± 4
C/C(C=C(N)N)=C/O -> C/C(=C/C(=N)N)CO | 142 ± 2 | -11 ± 2
C/C(C=C(N)N)=C/O -> CC(=C/O)/C=C(\[NH-])[NH3+] | 220 ± 2 | +175 ± 2
O=C=C[SiH3].O=[O+][O-] -> O=C1OOOC1[SiH3] | 43 ± 2 | -237 ± 2
CC(=C=N)OCC1CC1 -> C[C-](C=N)/[O+]=C/C1CC1 | 167 ± 3 | +87 ± 9
CC(=C=N)OCC1CC1 -> CC1(OCC2CC2)C=N1 | 263 ± 3 | +35 ± 3